Loss of hydrogen fluoride, calculated (gas phase, electronic energies; products apart; closed-shell steps only; machine-learned potential, ±3 kJ/mol)

reaction energy in kJ/mol
C[C@@]1(C[SiH3])CN[C@](F)(C#N)S1 → CC1(C[SiH3])CN=C(C#N)S1.F: 3
CCOC(N)(CF)NC → CCOC(=N)CNC.F: -5
CCC(C)(F)/C=C(/C)O → CCC(C)=C=C(C)O.F: 130
NC1=C(O)C(Cl)=C(F)NS1 → F.N#C/C(Cl)=C(/O)C(N)=S: -83
C/C=C/C(F)CC(C)C → CC=C=CCC(C)C.F: 106